Calculated barriers for different R in [R]C(Cl)CC[O-] (loss of chloride) (electronic energies, gas phase; products in contact; lowest routes found; ±0.6 kcal/mol)

R = methyl: CC(Cl)CC[O-] → C/C=C/CO.[Cl-]

barrier, reaction energy (kcal/mol)
- isopropyl  32  -32
- silyl  30  -34
- 4-(trifluoromethyl)phenyl  35  -33
- methylthio  33  -34
- methylsulfinyl  36  -34
- ethyl  33  -30
- chloro  31  -40
- methoxycarbonyl  30  -32
- dimethylamino  33  -36
- carboxy  35  -44
- chloromethyl  38  -32
- mercapto  30  -40
- methylsulfonyl  39  -39
- 4-methylphenyl  35  -34
- nitro  30  -41
- acetoxy  31  -34
- propynyl  30  -43
- cyanomethyl  38  -25
- 4-cyanophenyl  35  -36
- 2-thienyl  33  -38
- fluoromethyl  39  -33
- 4-aminophenyl  34  -34
- fluoro  30  -37
- cyclopropyl  41  -35
- 2-oxopropyl  36  -30
- phenoxy  41  -36
- cyclobutyl  33  -32
- methoxymethyl  35  -29
- tert-butyl  29  -36
- dimethylphosphino  33  -34
- cyano  31  -42
- isopropenyl  32  -38
- oxiranyl  37  -29
- amino  35  -41
- vinyl  32  -32
- aminomethyl  35  -36
- carboxymethyl  33  -29
- benzyl  36  -27
- H  31  -37
- 4-chlorophenyl  35  -36
- trifluoromethyl  31  -39
- difluoromethyl  40  -35
- phenyl  35  -38
- methyl  32  -30